Calculated reaction energies (electronic energies, gas phase; reactants and products apart; machine-learned potential, ±0.7 kcal/mol)

CN(C)[C:2]1=[CH:1]C1.c1cc[nH:3]c1>>CN(C)[C:2]1([n:3]2cccc2)C[CH2:1]1
broken N3–H4; formed C1–H4, C2–N3
ΔE = -45 kcal/mol

CN(C)C1=C[CH2:1]1.c1c[cH:3][nH][cH:2]1>>CN(C)C1=C[C@@H:1]1[C@H:3]1C=C[CH2:2]N1
broken C1–H4; formed C1–C3, H4–C2
ΔE = 2 kcal/mol

C[C:2]1=[CH:1]C1.c1c[cH:4][nH][cH:3]1>>C[C@@:2]12C[C@@H:1]1[C@@H:4]1C=C[C@H:3]2N1
formed C1–C4, C2–C3
ΔE = -20 kcal/mol

C[C:2]1=[CH:1]C1.c1c[nH:4]c[cH:3]1>>C[C:2]1([CH:3]2C=C[N:4]=C2)C[CH2:1]1
broken N4–H5; formed C1–H5, C2–C3
ΔE = -31 kcal/mol

C1C([CH3:2])=[CH:1]1.c1c[cH:3][nH:4]c1>>C1=C[CH2:3][N:4]=C1.C1C(=[CH2:2])[CH2:1]1
broken C2–H5, N4–H6; formed C1–H6, H5–C3
ΔE = 3 kcal/mol

C[C:2]1=[CH:1]C1.c1cc[nH:3]c1>>C[C:2]1([n:3]2cccc2)C[CH2:1]1
broken N3–H4; formed C1–H4, C2–N3
ΔE = -46 kcal/mol

COC(=O)[C:2]1=[CH:1]C1.c1c[nH:4]c[cH:3]1>>COC(=O)[C:2]1([CH:3]2C=C[N:4]=C2)C[CH2:1]1
broken N4–H5; formed C1–H5, C2–C3
ΔE = -37 kcal/mol

FC(F)(F)O[C:2]1=[CH:1]C1.c1c[cH:4][nH][cH:3]1>>FC(F)(F)O[C@:2]12C[C@H:1]1[C@@H:3]1C=C[C@H:4]2N1
formed C1–C3, C2–C4
ΔE = -31 kcal/mol

FC(F)(F)O[C:2]1=[CH:1]C1.c1c[nH:4]c[cH:3]1>>FC(F)(F)O[C@@H:2]1C[C@H:1]1[C@@H:3]1C=C[N:4]=C1
broken N4–H5; formed C1–C3, C2–H5
ΔE = -35 kcal/mol

FC(F)(F)OC1=C[CH2:1]1.c1c[cH:3][nH][cH:2]1>>FC(F)(F)OC1=C[C@H:1]1[C@H:2]1C=C[CH2:3]N1
broken C1–H4; formed C1–C2, H4–C3
ΔE = 3 kcal/mol

FC(F)(F)OC1=[CH:1]C1.c1c[cH:2][cH:3][nH]1>>FC(F)(F)OC1=[C:1]([CH:3]2NC=C[CH2:2]2)C1
broken C1–H4; formed C1–C3, H4–C2
ΔE = -2 kcal/mol

FC(F)[C:2]1=[CH:1]C1.c1c[nH:4]c[cH:3]1>>FC(F)[C@@H:2]1C[C@H:1]1[C@@H:3]1C=C[N:4]=C1
broken N4–H5; formed C1–C3, C2–H5
ΔE = -36 kcal/mol

FC(F)C1=[CH:1][CH2:2]1.c1c[cH:3][cH:4][nH]1>>FC(F)C1=[CH:2][C@@H:1]1[C@H:3]1C=CN[CH2:4]1
broken C2–H5; formed C1–C3, H5–C4
ΔE = 0 kcal/mol

FC(F)[C:2]1=[CH:1]C1.c1cc[nH:3]c1>>FC(F)[C:2]1([n:3]2cccc2)C[CH2:1]1
broken N3–H4; formed C1–H4, C2–N3
ΔE = -50 kcal/mol

F[CH:1](C1=CC1)[F:2].c1c[nH:3][cH:4]c1>>F[C@@H:1](C1=CC1)[C@H:4]1C=CC=[N:3]1.[FH:2]
broken C1–F2, N3–H5; formed C1–C4, F2–H5
ΔE = 7 kcal/mol

[SiH3][C:1]1=C[CH2:2]1.[SiH4:3]>>[SiH3][CH:1](C=[CH2:2])[SiH3:3]
broken C1–C2, Si3–H4; formed C1–Si3, C1–H4
ΔE = -59 kcal/mol

C1[CH:1]=[CH:2]1.[SiH4:3]>>C1[CH2:1][CH:2]1[SiH3:3]
broken Si3–H4; formed C1–H4, C2–Si3
ΔE = -58 kcal/mol

C1=[CH:1]C1.[SiH4:2]>>C1=[C:1]([SiH3:2])C1.[H:3][H:4]
broken C1–H3, Si2–H4; formed C1–Si2, H3–H4
ΔE = -1 kcal/mol

C1=C[CH2:1]1.[SiH4:2]>>C1=C[CH:1]1[SiH3:2].[H:3][H:4]
broken C1–H3, Si2–H4; formed C1–Si2, H3–H4
ΔE = 7 kcal/mol

C1C([CH2:2][C:3]#[N:4])=[CH:1]1.[SiH4:5]>>C1C(=[CH2:2])[CH2:1]1.[C-:3]#[N+:4][SiH3:5]
broken C2–C3, Si5–H6; formed C1–H6, N4–Si5
ΔE = -20 kcal/mol

C1=C(C[C:1]#[N:2])C1.[SiH4:3]>>C1=C(C/[CH:1]=[N:2]/[SiH3:3])C1
broken Si3–H4; formed C1–H4, N2–Si3
ΔE = -21 kcal/mol

N#C[CH2:1]C1=CC1.[SiH4:2]>>N#C[CH:1](C1=CC1)[SiH3:2].[H:3][H:4]
broken C1–H3, Si2–H4; formed C1–Si2, H3–H4
ΔE = 5 kcal/mol